Computed reactions, easiest found (gas phase, electronic energies; products apart; closed-shell steps only; from a machine-learned potential)

product, barrier, reaction energy (kcal/mol)

Reactions of O=C(Cl)C1=CCCN1S
O=C(Cl)C1=NCC=C1.S	44.6 ± 0.6	-0.9 ± 0.6  (loss of hydrogen sulfide)
OC1(Cl)SN2CCC=C21	47.2 ± 2.1	+25.9 ± 0.6
O=C(Cl)C1=[N+]([S-])CCC1	50.0 ± 0.6	-3.9 ± 0.6  ([1,4] hydrogen shift)
Cl.O=C=C1C=CCN1S	59.4 ± 0.6	+35.5 ± 0.6  (loss of hydrogen chloride)
C/C=C\C(=N\S)C(=O)Cl	71.2 ± 2.1	+6.0 ± 0.6
O=C1C(Cl)=CCCN1S	86.4 ± 0.6	-9.9 ± 0.6

---

Reactions of C=C/C(=C/CC)OCC=S
C=CSC(CC)C(=O)C=C	18.5 ± 0.7	-20.6 ± 0.7  ([3,3] sigmatropic shift)
CCC1CC=C1OCC=S	43.5 ± 0.7	+5.0 ± 0.7  (ring closure (ring of 4))
C=C/C(O)=C/CC.C=C=S	74.6 ± 0.7	+10.5 ± 0.7

---

Reactions of C[C@@H](O)[C@@H]1C=CCO1
C1=COCC1.CC=O	51.0 ± 0.3	+15.3 ± 0.3  (loss of acetaldehyde)
C=CCC(=O)C(C)O	65.6 ± 2.0	-4.7 ± 0.3
C=CC1C=CCO1.O	72.5 ± 0.3	+17.7 ± 0.3  (loss of water)
C[C@H]1O[C@@H]2CCO[C@H]12	73.2 ± 0.3	+6.0 ± 0.3
C.O=CC1C=CCO1	89.7 ± 0.3	+15.1 ± 0.3  (loss of methane)
C1=CCOC1.CC=O	92.7 ± 0.3	+18.8 ± 0.3  (loss of acetaldehyde)

---

Reactions of O=C(Cl)C12CPN1NS2
N=[N+]1PCC1([S-])C(=O)Cl	20.3 ± 2.1	-2.5 ± 0.6  (ring opening)
N=NPCC(=S)C(=O)Cl	23.9 ± 2.1	-15.7 ± 0.7
O=C(Cl)C1=[N+](N[S-])PC1	25.4 ± 2.1	-4.1 ± 0.6  (ring opening)
[O-]/C(Cl)=C1\C[PH]#[N+]NS1	27.0 ± 0.7	-8.8 ± 0.7  (ring opening)
[O-]/C(Cl)=C1/C[PH]#[N+]NS1	27.0 ± 0.6	-7.4 ± 0.7  (ring opening)

---

Reactions of CC1(O)C=C(N)CO1
CC(=O)/C=C(/N)CO	43.3 ± 0.6	-2.9 ± 0.6
Cc1cc(N)co1.O	54.2 ± 0.6	+4.8 ± 0.6  (loss of water)
CC(=O)CC1(N)CO1	62.2 ± 0.6	+13.3 ± 0.6
C.Nc1coc(O)c1	76.5 ± 0.6	+14.5 ± 0.6  (loss of methane)

---

Reactions of C=C(C)P(C)/C=C(/S)OC
C=C(C)P(C)C=C=S.CO	35.7 ± 0.7	+13.6 ± 0.7  (loss of methanol)

---

Reactions of C=C(N)[C@@H]1C[C@H]1N(C)C
C=C(N)C/C=C/N(C)C	63.4 ± 0.6	-8.2 ± 0.6
C=C(N)[C-]1CC1[NH+](C)C	64.5 ± 0.6	+58.4 ± 0.6  ([1,3] hydrogen shift)
CC(=N)[C@@H]1C[C@H]1N(C)C	66.2 ± 0.6	-5.3 ± 0.6  ([1,3] hydrogen shift)
C=C([NH3+])[C-]1CC1N(C)C	80.8 ± 0.6	+70.1 ± 0.6  ([1,3] hydrogen shift)

---

Reactions of O=C(F)C1=C(F)NC1
C=C(C(=N)F)C(=O)F	27.6 ± 0.6	-20.7 ± 0.6  (ring opening)
N=C(F)C(=C=O)CF	49.4 ± 0.6	-4.1 ± 0.6
O/C(F)=C1\[CH-][NH+]=C1F	73.0 ± 0.6	+61.6 ± 0.7  ([1,4] hydrogen shift)
O=C(F)[C@@]12CN1[C@H]2F	74.3 ± 0.6	+21.1 ± 0.6
O/C(F)=C1\CN=C1F	82.4 ± 0.6	+17.1 ± 0.6  ([1,5] hydrogen shift)
O/C(F)=C1/CN=C1F	83.7 ± 0.6	+16.2 ± 0.6  ([1,5] hydrogen shift)
C=C(C#N)C(=O)F.F	96.8 ± 0.6	-14.1 ± 0.6  (loss of hydrogen fluoride)

---

Reactions of CC[C@@H]1C[C@@H]2O[C@H]12
CCC1[CH-][O+]=CC1	47.2 ± 2.0	+19.4 ± 0.3  (ring opening)
CC[C@@H]1C[C@H]1C=O	49.3 ± 0.3	-25.2 ± 0.3
C=CO/C=C/CC	59.0 ± 0.5	-11.1 ± 0.3
C=CO/C=C\CC	60.6 ± 2.0	-11.6 ± 0.3
CC[C@@H]1C=C[C@@H]1O	68.2 ± 0.3	-10.1 ± 0.3
C=C(CC)CC=O	69.2 ± 0.3	-28.2 ± 0.3

---

Reactions of CCCC(CC)=C(C)C
C=C.C=C(CC)C(C)C	60.8 ± 0.4	+26.9 ± 0.4  (loss of ethylene)
C.C=C(C)C(=C)CCC	79.9 ± 2.0	+17.2 ± 0.4  (loss of methane)

---

Reactions of C=C1NCCC1(C)C=O
C=C=NCC/C(C)=C\O	55.2 ± 0.6	+28.8 ± 0.6
CC1=NCCC1(C)C=O	65.7 ± 0.6	-6.7 ± 0.6  ([1,3] hydrogen shift)
C=C1NCCC1C.[C-]#[O+]	79.0 ± 0.6	+2.4 ± 0.6  (loss of carbon monoxide)
C=C1[NH2+]C[CH-]C1(C)C=O	82.3 ± 0.6	+76.8 ± 0.6  (hydrogen shift)
C=CC(C)(C=O)C(C)=N	82.9 ± 2.1	+11.9 ± 0.6
CC12CCN=C1COC2	84.1 ± 2.1	+4.4 ± 0.6
C=NC(=C)C(C)(C)C=O	109.7 ± 0.6	+17.6 ± 0.6

---

Reactions of C=NC/N=N\CO
C=NCN=N.C=O	42.0 ± 0.5	+12.9 ± 0.5  (loss of formaldehyde)
C#N.C=NNCO	44.8 ± 0.5	-10.6 ± 0.5  (loss of hydrogen cyanide)
C=N/C=N/N=C\O.[H][H]	58.2 ± 0.5	+0.9 ± 0.5  (loss of hydrogen)
C=N/C=N/N=C.O	63.8 ± 0.5	-5.8 ± 0.5  (loss of water)